Substituent effects on [R]C1=CCC1 with chloride, calculated (electronic energies, gas phase; relative to the pair in contact; closed-shell steps only; lowest routes found; ±0.6 kcal/mol)

R = methylthio: CSC1=CCC1.[Cl-] → [CH-]=C(CCCl)SC

barrier, reaction energy (kcal/mol)
R = 4-fluorophenyl, 57, 50
R = methylthio, 52, 43
R = carboxy, 47, 37
R = 4-aminophenyl, 57, 51
R = 4-chlorophenyl, 56, 49
R = methoxycarbonyl, 48, 39
R = trifluoromethyl, 47, 38
R = vinyl, 53, 41
R = 2-furyl, 54, 47
R = formyl, 53, 37
R = tert-butyl, 57, 53
R = H, 54, 48